Calculated reaction energies (gas phase, electronic energies; relative to separate molecules; products apart, ions in contact; closed-shell steps only)

C=CC[C:1](Cl)=[O:2].FC[C@@H]1C[C@@H]1[SH:3] → C=CC[C@:1](Cl)([OH:2])[S:3][C@H]1C[C@H]1CF (addition): broken S3–H4; formed C1–S3, O2–H4; ΔE = -4.7 ± 0.8 kcal/mol

FC[C@@H]1C[C@@H]1[SH:3].O=C(Cl)C[CH:2]=[CH2:1] → O=C(Cl)C[C@@H:2]([CH3:1])[S:3][C@H]1C[C@H]1CF (addition): broken S3–H4; formed C1–H4, C2–S3; ΔE = -24.9 ± 0.8 kcal/mol

C=CC[C:1](Cl)=[O:2].FC[C@@H]1C[C@@H]1[SH:3] → C=CC[C@@:1](Cl)([OH:2])[S:3][C@H]1C[C@H]1CF (addition): broken S3–H4; formed C1–S3, O2–H4; ΔE = -5.2 ± 0.8 kcal/mol

* * *

C#C[C@@:1]12SC[C@:3]1([F:4])[CH2:2]2 → C#C[C:1]1([F:4])SC[C:3]1=[CH2:2] (rearrangement): broken C1–C2, C3–F4; formed C1–F4; ΔE = -7.2 ± 0.6 kcal/mol

F[C@@:3]12C[C@:2]1(C#[CH:1])S[CH2:4]2 → F[C:3]1=[CH:4]S[C:2](=C=[CH2:1])C1 (rearrangement): broken C2–C3, C4–H5; formed C1–H5; ΔE = -27.8 ± 0.6 kcal/mol

C#C[C@:1]12[C@](F)(C[S:3]1)[CH2:2]2 → C#C[C:1]1=[CH:2]C1(F)C[SH:3] (rearrangement): broken C1–S3, C2–H4; formed S3–H4; ΔE = 14.2 ± 0.6 kcal/mol

C#C[C@@:1]12[C@@](F)([CH2:2]1)[CH2:3][S:4]2 → C#C[C:1](C1(F)[CH2:2][CH2:3]1)=[S:4] (rearrangement): broken C1–C2, C3–S4; formed C2–C3; ΔE = -4.7 ± 0.6 kcal/mol

* * *

N#C/N=[N:2]\CO.SS[CH3:1] → N#C[N-][NH:2]CO.S[S+]=[CH2:1] (hydrogen transfer between molecules): broken C1–H3; formed H3–N2; ΔE = 32.8 ± 2.1 kcal/mol

* * *

C[C@@H](CO)C[C@H](C)[CH2:3][O:2][CH3:1] → C[C@@H](CO)C[C@H](C)[CH:3]=[O:2].[CH4:1] (loss of methane): broken C1–O2, C3–H4; formed C1–H4; ΔE = -1.5 ± 0.4 kcal/mol

C[C@@H](CO)[CH2:3][C@H](C)C[O:2][CH3:1] → C[C@@H](CO)[C@@H:3]([C@H](C)C[OH:2])[CH3:1] (rearrangement): broken C1–O2, C3–H4; formed C1–C3, O2–H4; ΔE = -5.8 ± 0.4 kcal/mol

* * *

CC1(Cl)C[N:2]=[CH:1]1.CO[C:3]1=C2C1[CH2:4]2 → CO[C@:3]1([N:2]2CC(C)(Cl)[CH2:1]2)C2=[CH:4][C@H]21 (addition): broken C4–H5; formed C1–H5, N2–C3; ΔE = -17.6 ± 0.8 kcal/mol

* * *

C[O:1][C:2](=O)[CH:3](N)[BH:4]O → C[O:1][BH:4]O.N[CH:3]=[C:2]=O (fragmentation): broken O1–C2, C3–B4; formed O1–B4; ΔE = 16.5 ± 0.6 kcal/mol

CO[C:1](C(N)B[OH:3])=[O:2] → CO[C@@:1]1([OH:2])[C@@H](N)B[O:3]1 (rearrangement): broken O3–H4; formed C1–O3, O2–H4; ΔE = 31.9 ± 0.6 kcal/mol

CO[C:1](C(N)[BH:3]O)=[O:2] → CO[C@@H:1]1[C@@H](N)[B:3](O)[O:2]1 (rearrangement): broken B3–H4; formed C1–H4, O2–B3; ΔE = -7.3 ± 0.6 kcal/mol

COC(=[O:1])[CH:2](N)BO → CO/C([OH:1])=[C:2](\N)BO ([1,3] hydrogen shift): broken C2–H3; formed O1–H3; ΔE = 16.4 ± 0.6 kcal/mol

COC(=O)[CH:1]([NH2:2])[BH:3]O → COC(=O)[CH:1]=[NH:2].O[BH2:3] (fragmentation): broken C1–B3, N2–H4; formed B3–H4; ΔE = 31.6 ± 0.6 kcal/mol

C[O:1][C:2](=O)[CH:3](BO)[NH2:4] → C[OH:1].OB[CH:3]=[NH:4].[O+]#[C-:2] (fragmentation): broken O1–C2, C2–C3, N4–H5; formed O1–H5; ΔE = 41.9 ± 0.6 kcal/mol

* * *

COC(=C=[NH:1])[CH2:2][Br:3] → COC(C#[N:1])=[CH2:2].[BrH:3] (loss of hydrogen bromide): broken N1–H4, C2–Br3; formed Br3–H4; ΔE = -11.8 ± 0.5 kcal/mol

COC(=[C:1]=N)[CH2:2][Br:3] → COC([C:1](=N)[Br:3])=[CH2:2] ([1,3] shift of a group): broken C2–Br3; formed C1–Br3; ΔE = -17.9 ± 0.5 kcal/mol

N=[C:2]=C(CBr)O[CH3:1] → N=[CH:2][C-](CBr)[O+]=[CH2:1] ([1,4] hydrogen shift): broken C1–H3; formed C2–H3; ΔE = 28.1 ± 0.5 kcal/mol

BrC[C:3](=C=[NH:4])[O:2][CH3:1] → BrC[C:3]#C[NH2:4].[CH2:1]=[O:2] (loss of formaldehyde): broken C1–H5, O2–C3; formed N4–H5; ΔE = 18.0 ± 0.5 kcal/mol

CO[C:1](CBr)=[C:2]=[NH:3] → CO[C:1]1(CBr)[CH:2]=[N:3]1 (rearrangement): broken N3–H4; formed C1–N3, C2–H4; ΔE = 8.6 ± 0.5 kcal/mol

* * *

C/N=C(\ON)[CH:1](SO)[NH:2][F:3] → C/N=C(\ON)[C:1](SO)=[NH:2].[FH:3] (loss of hydrogen fluoride): broken C1–H4, N2–F3; formed F3–H4; ΔE = -43.8 ± 0.7 kcal/mol

C/N=[C:1](\ON)[CH:2](SO)[NH:3][F:4] → C/N=[C:1](\ON)[F:4].OS[CH:2]=[NH:3] (fragmentation): broken C1–C2, N3–F4; formed C1–F4; ΔE = -31.0 ± 0.7 kcal/mol

* * *

Cl/C=C(/C[CH:3]=[O:4])C(=[CH2:1])[CH3:2] → Cl/C=C1/C[CH:3]([OH:4])[CH2:1]C1=[CH2:2] (rearrangement): broken C2–H5; formed C1–C3, O4–H5; ΔE = -9.1 ± 0.6 kcal/mol

CC(/C(CC=O)=[CH:2]\Cl)=[CH2:1] → CC1=C(CC=O)[CH:2](Cl)[CH2:1]1 (ring closure (ring of 4)): formed C1–C2; ΔE = 0.0 ± 0.6 kcal/mol

C=C(C)/C(=[CH:1]\Cl)[CH2:2][CH:3]=O → C=C(C)C([CH2:1]Cl)=[CH2:2].[O+]#[C-:3] (loss of carbon monoxide): broken C2–C3, C3–H4; formed C1–H4; ΔE = -3.2 ± 0.6 kcal/mol

CC(=[CH2:1])/[C:2](=C\Cl)[CH2:3]C=[O:4] → CC([CH2:1][O:4]C=[CH2:3])=[C:2]=CCl ([3,3] sigmatropic shift): broken C2–C3; formed C1–O4; ΔE = 31.1 ± 0.6 kcal/mol

C[C:2](/C(=C\Cl)[CH2:3]C=[O:4])=[CH2:1] → C[C:2]1([CH3:1])/C(=C\Cl)[CH:3]=C[O:4]1 (rearrangement): broken C3–H5; formed C1–H5, C2–O4; ΔE = -12.5 ± 0.7 kcal/mol

C[C:2](/C(=C\Cl)[CH2:3]C=[O:4])=[CH2:1] → C[CH:2]1/C(=C\Cl)[CH:3]=C[O:4][CH2:1]1 (rearrangement): broken C3–H5; formed C1–O4, C2–H5; ΔE = -11.1 ± 0.6 kcal/mol

* * *

C=C=CC1([SH:1])SCCO[N:2]1C → C=C=CC1([S-:1])SCCO[NH+:2]1C ([1,3] hydrogen shift): broken S1–H3; formed N2–H3; ΔE = 20.6 ± 0.8 kcal/mol

C=C=C[C:1]1([SH:2])N(C)OCC[S:3]1 → C=C=C[C:1](N(C)OCC[SH:3])=[S:2] (rearrangement): broken C1–S3, S2–H4; formed S3–H4; ΔE = 1.7 ± 0.8 kcal/mol

CN1OCCSC1(C=[C:2]=[CH2:1])[SH:3] → CN1OCCSC12C=[C:2]([CH3:1])[S:3]2 (rearrangement): broken S3–H4; formed C1–H4, C2–S3; ΔE = -21.3 ± 0.8 kcal/mol

C=C=CC1(S)N(C)O[CH2:3][CH2:2][S:1]1 → C=C=CC(S)(N(C)O[CH:3]=[CH2:2])[SH:1] (rearrangement): broken S1–C2, C3–H4; formed S1–H4; ΔE = 18.1 ± 0.8 kcal/mol

* * *

C[NH:1][C:2]1(C)CCO[S:3]1 → C/[N:1]=[C:2](\C)CCO[SH:3] (rearrangement): broken N1–H4, C2–S3; formed S3–H4; ΔE = 12.3 ± 0.6 kcal/mol

CN[C:1]1(C)[CH2:2]CO[S:3]1 → CN/[C:1](C)=[CH:2]/CO[SH:3] (rearrangement): broken C1–S3, C2–H4; formed S3–H4; ΔE = 13.8 ± 0.6 kcal/mol

C[NH:1][C:2]1(C)SOC[CH2:3]1 → C[C:2]1=[CH:3]COS1.C[NH2:1] (loss of methylamine): broken N1–C2, C3–H4; formed N1–H4; ΔE = 20.0 ± 0.6 kcal/mol

C[NH:1][C:2]1([CH3:3])CCOS1 → C/[N:1]=[C:2]1\CCOS1.[CH4:3] (loss of methane): broken N1–H4, C2–C3; formed C3–H4; ΔE = 12.2 ± 0.6 kcal/mol

* * *

C[C:1]1=C[C@H:2]1[C@H:3](C)[C:4](=O)[SH:5] → C/[CH:1]=C\[CH:2]=[CH:3]\C.O=[C:4]=[S:5] (fragmentation): broken C1–C2, C3–C4, S5–H6; formed C1–H6; ΔE = -37.2 ± 0.6 kcal/mol

C[C@H](C(=[O:3])[SH:4])[C@H]1[C:1](C)=[CH:2]1 → C[C@@H]1C(=[S:4])[O:3][C@H:2]2[C@@H]1[C@@H:1]2C (rearrangement): broken S4–H5; formed C1–H5, C2–O3; ΔE = -25.4 ± 0.6 kcal/mol

C[C@H](C(=O)[SH:3])[C@H]1[C:1](C)=[CH:2]1 → C[C@@H]1C(=O)[S:3][C@:1]2(C)[C@H]1[CH2:2]2 (rearrangement): broken S3–H4; formed C1–S3, C2–H4; ΔE = -42.9 ± 0.6 kcal/mol

C[C@@H]([C@H]1C([CH3:1])=[CH:2]1)[C:3](S)=[O:4] → C[C@H]1[C@H]2C(=[CH2:1])[C@H:2]2[C@@:3]1(S)[OH:4] (rearrangement): broken C1–H5; formed C2–C3, O4–H5; ΔE = 11.1 ± 0.6 kcal/mol

C[C:1]1=[CH:2][C@H]1[C@H:3](C)C(S)=[O:4] → C[C@@:1]12[C@@H]([CH2:2]1)[C:3](C)=C(S)[O:4]2 (rearrangement): broken C3–H5; formed C1–O4, C2–H5; ΔE = -17.1 ± 0.6 kcal/mol